Lowest calculated barriers found (gas phase, no zero-point energy; relative to separate molecules; from a machine-learned potential, ±0.5 kcal/mol)

From N=C=NCBr.NO
→ N=C(NCBr)ON: barrier 35 kcal/mol   ΔE -28 kcal/mol